Computed reactant, transition state and product (gas phase, no zero-point energy; ±0.03 eV)

N[C@@H]1N/C(=C\Cl)[C@H]1N → N=CC(N)C(=N)CCl

Reactant (Å):
N -1.030 0.985 1.820
C -0.054 0.958 0.773
N -0.511 0.930 -0.642
C -0.156 -0.400 -0.816
C -0.385 -1.283 -1.784
Cl -1.326 -0.842 -3.170
C 0.575 -0.441 0.528
N 2.018 -0.469 0.567
H -1.768 0.311 1.658
H -1.449 1.898 1.921
H 0.674 1.746 0.955
H -1.371 1.329 -0.986
H -0.016 -2.294 -1.770
H 0.183 -1.185 1.217
H 2.396 0.124 -0.161
H 2.360 -1.403 0.387

Transition state (Å), 1.36 eV above it:
N -1.287 0.557 1.435
C -0.015 0.711 1.190
N 0.351 1.015 -1.221
C 0.034 -0.216 -0.820
C -0.978 -1.081 -1.143
Cl -2.031 -0.713 -2.483
C 0.729 -0.403 0.525
N 2.148 -0.114 0.563
H -1.741 -0.193 0.899
H -1.843 1.336 1.743
H 0.497 1.595 1.539
H -0.208 1.280 -2.032
H -0.999 -2.108 -0.819
H 0.516 -1.364 0.994
H 2.308 0.596 -0.148
H 2.663 -0.936 0.277

Product (Å), at -0.57 eV:
N -1.263 0.396 1.948
C -0.122 0.717 1.494
N 0.661 0.639 -1.653
C 0.063 -0.094 -0.810
C -1.221 -0.854 -1.011
Cl -2.001 -0.511 -2.567
C 0.653 -0.220 0.593
N 2.065 0.105 0.669
H -1.920 -0.613 -0.214
H -1.648 1.142 2.521
H 0.379 1.666 1.695
H 0.144 0.668 -2.531
H -1.017 -1.922 -0.977
H 0.484 -1.233 0.962
H 2.268 0.790 -0.052
H 2.615 -0.710 0.436

Changing bonds at start, saddle and product (Å; atoms numbered as listed): N1–H9 1.01, 1.03, 2.47; C2–N3 1.49, 2.46, 3.24; C5–H9 4.04, 2.35, 1.09


C=C[C@@H]1CCCC[C@H]1S → C/C=C1/CCCCC1S

Reactant (Å):
C 1.391 1.957 -1.797
C 0.271 1.820 -1.086
C -0.216 0.594 -0.369
C -0.339 0.853 1.137
C -1.157 -0.258 1.811
C -0.981 -1.602 1.091
C 0.423 -1.703 0.513
C 0.639 -0.658 -0.596
S 0.251 -1.465 -2.186
H 1.636 2.903 -2.256
H 2.088 1.144 -1.951
H -0.379 2.683 -0.984
H -1.224 0.384 -0.744
H -0.800 1.826 1.312
H 0.667 0.907 1.561
H -0.846 -0.353 2.852
H -2.212 0.016 1.824
H -1.174 -2.427 1.774
H -1.702 -1.695 0.277
H 0.623 -2.703 0.126
H 1.152 -1.526 1.308
H 1.692 -0.379 -0.611
H 0.209 -0.352 -2.928

Transition state (Å), 2.36 eV above it:
C 1.312 1.631 -2.118
C 0.215 1.729 -1.135
C -0.265 0.550 -0.354
C -0.304 0.845 1.153
C -1.053 -0.253 1.931
C -1.106 -1.566 1.146
C 0.224 -1.831 0.456
C 0.569 -0.720 -0.578
S 0.356 -1.435 -2.223
H 1.452 2.556 -2.670
H 2.266 1.356 -1.659
H -0.425 2.602 -1.143
H -1.294 0.336 -0.676
H -0.766 1.819 1.321
H 0.728 0.931 1.503
H -0.555 -0.423 2.886
H -2.067 0.074 2.161
H -1.348 -2.393 1.814
H -1.899 -1.529 0.397
H 0.218 -2.809 -0.027
H 1.020 -1.860 1.203
H 1.625 -0.468 -0.466
H 1.107 0.820 -2.848

Product (Å), at -0.16 eV:
C 1.072 1.845 -2.134
C 0.466 1.795 -0.766
C 0.209 0.696 -0.047
C -0.410 0.769 1.326
C -1.407 -0.369 1.532
C -0.715 -1.740 1.430
C 0.595 -1.675 0.633
C 0.526 -0.697 -0.537
S -0.743 -1.334 -1.705
H 1.919 2.531 -2.156
H 1.416 0.872 -2.476
H 0.197 2.752 -0.330
H -0.741 -0.277 -2.521
H -0.888 1.738 1.463
H 0.375 0.693 2.085
H -1.898 -0.267 2.500
H -2.180 -0.293 0.768
H -0.495 -2.129 2.425
H -1.392 -2.453 0.960
H 0.870 -2.667 0.275
H 1.408 -1.337 1.279
H 1.475 -0.708 -1.067
H 0.348 2.217 -2.863

Bond lengths, start to saddle to product (Å; atoms in order): C3–H13 1.10, 1.10, 2.82; S9–H23 1.34, 2.46, 3.89; C1–H23 2.83, 1.11, 1.09; S9–H13 2.77, 2.87, 1.34


CCN[C@@H](CC)[C@@H](C)O → C.C=N[C@@H](CC)[C@@H](C)O (loss of methane)

Reactant (Å):
C 1.202 2.043 -1.784
C 1.345 1.262 -0.489
N 0.743 -0.069 -0.575
C -0.398 -0.339 0.294
C -1.443 -1.166 -0.445
C -2.158 -0.392 -1.546
C 0.072 -1.068 1.552
C 1.153 -0.321 2.306
O -1.083 -1.241 2.371
H 1.711 3.004 -1.719
H 0.152 2.224 -2.015
H 1.645 1.490 -2.613
H 2.405 1.179 -0.234
H 0.875 1.815 0.326
H 0.485 -0.254 -1.532
H -0.870 0.598 0.626
H -2.171 -1.523 0.281
H -0.948 -2.048 -0.861
H -2.915 -1.009 -2.026
H -1.475 -0.052 -2.325
H -2.653 0.489 -1.135
H 0.457 -2.045 1.237
H 1.430 -0.868 3.208
H 0.795 0.665 2.601
H 2.045 -0.212 1.693
H -0.798 -1.570 3.225

Transition state (Å), 3.74 eV above it:
C 0.589 1.908 -2.322
C 1.809 0.999 0.101
N 0.958 0.096 -0.408
C -0.283 -0.207 0.314
C -1.278 -0.930 -0.596
C -2.018 -0.081 -1.621
C -0.003 -1.113 1.525
C 1.048 -0.642 2.509
O -1.263 -1.213 2.189
H 0.203 2.387 -3.212
H 0.111 2.155 -1.386
H 1.655 1.725 -2.298
H 2.726 1.204 -0.427
H 1.580 1.516 1.019
H 0.817 0.187 -1.451
H -0.728 0.721 0.698
H -2.008 -1.401 0.059
H -0.736 -1.740 -1.096
H -2.798 -0.676 -2.096
H -1.358 0.297 -2.397
H -2.497 0.774 -1.143
H 0.288 -2.096 1.134
H 1.075 -1.331 3.356
H 0.806 0.350 2.889
H 2.041 -0.625 2.065
H -1.125 -1.672 3.019

Product (Å), at 0.48 eV:
C 0.931 1.958 -3.557
C 1.259 1.052 -0.079
N 0.897 -0.152 0.079
C -0.317 -0.387 0.845
C -1.397 -0.929 -0.086
C -1.853 0.087 -1.122
C 0.006 -1.379 1.959
C 1.107 -0.887 2.875
O -1.209 -1.564 2.680
H 0.380 2.032 -4.490
H 0.391 2.485 -2.776
H 1.915 2.403 -3.680
H 2.151 1.265 -0.659
H 0.713 1.899 0.345
H 1.037 0.913 -3.278
H -0.677 0.540 1.317
H -2.239 -1.243 0.528
H -1.000 -1.818 -0.580
H -2.656 -0.320 -1.734
H -1.039 0.376 -1.785
H -2.229 0.991 -0.640
H 0.311 -2.321 1.490
H 1.277 -1.602 3.681
H 0.829 0.070 3.317
H 2.041 -0.768 2.328
H -1.021 -2.110 3.444

Changing bonds at start, saddle and product (Å; atoms numbered as listed): C1–C2 1.52, 2.86, 3.61; N3–H15 1.01, 1.06, 3.52; C1–H15 2.42, 1.94, 1.09